Isomers, calculated energies in kcal/mol (gas phase, no zero-point energy; best shapes found; machine-learned potential, ±0.6 kcal/mol)

| isomer | energy |
|---|---|
| Cc1ccsc1C | 0.0 |
| CC1=C(C)C(=S)C1 | 32.4 |
| C=C1C=CC1(C)S | 47.3 |
| CC1=C(C)[C@@H]2S[C@H]12 | 52.0 |
| CC1=C[C@@H]2S[C@]12C | 53.2 |

| isomer | energy |
|---|---|
| C=C1OC(C)=C(C)C1(Br)Br | 0.0 |
| CC1=C(C)C(Br)=C(Br)CO1 | 2.1 |
| C=C(C(C)=O)/C(Br)=C(\C)Br | 4.9 |
| C=C(Br)/C(Br)=C(/C)C(C)=O | 5.6 |
| C[C@@]12CC(Br)=C(Br)[C@]1(C)O2 | 7.0 |
| CC(=O)C1(C)CC(Br)=C1Br | 8.3 |
| CC/C(Br)=C(/Br)C(C)=C=O | 9.8 |
| C=C(O)/C(C)=C(/Br)C(=C)Br | 17.1 |
| C=C(Br)C1(Br)OC(C)=C1C | 27.4 |

| isomer | energy |
|---|---|
| CC(=O)/C(C=O)=N\N=O | 0.0 |
| CC(=O)/C(C=O)=N/N=O | 2.3 |
| CC(=O)C1=CON1N=O | 46.3 |

| isomer | energy |
|---|---|
| C[C@@H]1C[C@@H](N)C=C1F | 0.0 |
| C=C(F)C(C)CC=N | 10.7 |
| C[C@@H]1C[C@@H]([NH3+])[C-]=C1F | 67.3 |

| isomer | energy |
|---|---|
| COC(=S)C/C=C/CCl | 0.0 |
| C=CC(CCl)C(=S)OC | 0.3 |
| CO/C(=C\CCl)CC=S | 15.4 |
| CO[C@@]12C[C@@H](S1)[C@H]2CCl | 31.0 |

| isomer | energy |
|---|---|
| C=C(BC)C(=C)CO | 0.0 |
| CBC1=C(CO)CC1 | 5.4 |
| CB1C/C1=C(/C)CO | 13.5 |
| C=C(CO)/C(C)=B\C | 15.6 |

| isomer | energy |
|---|---|
| CC1(N)BNCCC1 | 0.0 |
| CC1(BN)CCCN1 | 1.4 |
| C=CCC(C)(N)BN | 11.3 |
| C[C@@H]1C[C@@](C)(BN)N1 | 18.1 |

| isomer | energy |
|---|---|
| C=C1NCSN1C | 0.0 |
| CN(S)C1=NCC1 | 8.6 |
| C=N/C(C)=[N+](/C)[S-] | 10.5 |
| C=NC(=C)N(C)S | 14.8 |

| isomer | energy |
|---|---|
| CCCC1CN(C=O)C1=S | 0.0 |
| CCCC(C=S)CN=C=O | 0.8 |
| CCCC(=C=S)C/N=C\O | 25.0 |

| isomer | energy |
|---|---|
| C=C1CCCCC(C)O1 | 0.0 |
| C=C(C)OC1CCCC1 | 0.5 |
| C[C@@H]1C[C@@H]2CC[C@]2(C)O1 | 2.0 |
| C=CCC(C)OC(=C)C | 15.8 |